Computed activation energies (electronic energies, gas phase; relative to separate molecules; from a machine-learned potential, ±3 kJ/mol)

C=C=NC(=O)Br.C=NC(C)(C)N
1. C=NC(C)(C)[NH2+]C(=C)/N=C(\[O-])Br; barrier 20 kJ/mol  (addition)
2. C#C/N=C(\[O-])Br.C=[NH+]C(C)(C)N; barrier 91 kJ/mol  (hydrogen transfer between molecules)


O=C=C=C(F)Cl.OC(O)S
1. O=C(/C=C(/F)Cl)SC(O)O; barrier 97 kJ/mol  (addition)
2. O=C=C[C@](F)(Cl)O[C@H](O)S; barrier 155 kJ/mol  (addition)